Computed reactions, easiest found (gas phase, electronic energies; products apart; closed-shell steps only; machine-learned potential)

Reactions of CC[C@@H]1N(N)[C@@]1(Cl)Br
* CC/C=C(/Br)N(N)Cl, Ea = 123 ± 9 kJ/mol; ΔE = 29 ± 2 kJ/mol
* CCC1=NC1(Cl)Br.N, Ea = 256 ± 2 kJ/mol; ΔE = -24 ± 2 kJ/mol
* CC[C-]1[NH+](N)C1(Cl)Br, Ea = 283 ± 2 kJ/mol; ΔE = 178 ± 2 kJ/mol
* CCC(N)/N=C(/Cl)Br, Ea = 306 ± 9 kJ/mol; ΔE = -163 ± 2 kJ/mol


Reactions of C/N=C(\C)c1nc[nH]c1C
* C/N=C(\C)C1=NCN=C1C, Ea = 215 ± 3 kJ/mol; ΔE = 58 ± 3 kJ/mol


Reactions of C[N+]1(C)CC[B-](O)(O)O1
* C=C.CN(C)OB(O)O, Ea = 97 ± 3 kJ/mol; ΔE = 21 ± 3 kJ/mol
* CON(C)CCB(O)O, Ea = 305 ± 3 kJ/mol; ΔE = 28 ± 3 kJ/mol


Reactions of CC1=C(C)NSNC1
* C/C([NH-])=C(\C)C[NH+]=S, Ea = 164 ± 9 kJ/mol; ΔE = 120 ± 9 kJ/mol
* C=C(C)C(C)=N.N=S, Ea = 177 ± 2 kJ/mol; ΔE = 170 ± 9 kJ/mol
* C/C(CN)=C(\C)N=S, Ea = 227 ± 3 kJ/mol; ΔE = 87 ± 2 kJ/mol
* CC(=N)C(C)CN=S, Ea = 246 ± 2 kJ/mol; ΔE = 87 ± 9 kJ/mol
* C/C(=[NH+]/[S-])C1(C)CN1, Ea = 247 ± 9 kJ/mol; ΔE = 87 ± 2 kJ/mol


Reactions of C=CC(CCCl)OCC
* C/C=C/CCCl.CC=O, Ea = 195 ± 3 kJ/mol; ΔE = 19 ± 3 kJ/mol
* C/C=C\OCC.C=CCl, Ea = 265 ± 3 kJ/mol; ΔE = 105 ± 3 kJ/mol
* C=CC(C=C)OCC.Cl, Ea = 274 ± 3 kJ/mol; ΔE = 90 ± 3 kJ/mol
* C=C=CCCCl.CCO, Ea = 329 ± 3 kJ/mol; ΔE = 124 ± 3 kJ/mol
* CCO[C@@H]1CCC[C@H]1Cl, Ea = 348 ± 3 kJ/mol; ΔE = -71 ± 3 kJ/mol


Reactions of CC1OCCOO1
* CC(=O)OCCO, Ea = 172 ± 9 kJ/mol; ΔE = -298 ± 1 kJ/mol
* C=COOCCO, Ea = 305 ± 1 kJ/mol; ΔE = 85 ± 1 kJ/mol


Reactions of CC(C)(C)C1=C[C@@H]2C=CC[C@H]1C2
* C=C[C@@H]1[C@@H]2CC=C(C(C)(C)C)[C@H]12, Ea = 190 ± 2 kJ/mol; ΔE = 82 ± 2 kJ/mol
* C=C/C=C\C=C(/C=C)C(C)(C)C, Ea = 282 ± 2 kJ/mol; ΔE = 113 ± 2 kJ/mol


Reactions of CNC(C)(C[SiH2]C)C(C)=S
* C=N.C[SiH2]C/C(C)=C(/C)S, Ea = 181 ± 3 kJ/mol; ΔE = 73 ± 3 kJ/mol
* C=C(S)C(C)(C[SiH2]C)NC, Ea = 259 ± 3 kJ/mol; ΔE = 27 ± 3 kJ/mol
* C=N[C@@](C)(C[SiH2]C)[C@H](C)S, Ea = 267 ± 3 kJ/mol; ΔE = 9 ± 3 kJ/mol
* C=C(C[SiH2]C)NC.CC=S, Ea = 298 ± 3 kJ/mol; ΔE = 89 ± 3 kJ/mol
* C.C/N=C(/C[SiH2]C)C(C)=S, Ea = 440 ± 3 kJ/mol; ΔE = 52 ± 3 kJ/mol


Reactions of COC(=O)C(N=O)=C(C)C
* C=C(C)/C(N=O)=C(\O)OC, Ea = 153 ± 3 kJ/mol; ΔE = 82 ± 3 kJ/mol
* C=C(C)C(=C=O)N=O.CO, Ea = 230 ± 3 kJ/mol; ΔE = 159 ± 3 kJ/mol
* C=O.CC(C)C(=C=O)N=O, Ea = 260 ± 3 kJ/mol; ΔE = 129 ± 3 kJ/mol


Reactions of CNC(=O)[C@@H]1C[C@H]1F
* C/N=C(/O)[C@@H]1C[C@H]1F, Ea = 192 ± 2 kJ/mol; ΔE = 63 ± 2 kJ/mol
* CN/C(O)=C/C=C/F, Ea = 275 ± 2 kJ/mol; ΔE = 62 ± 2 kJ/mol
* CNC(=O)C/C=C/F, Ea = 281 ± 9 kJ/mol; ΔE = -18 ± 2 kJ/mol
* CN/C(O)=C1\CC1F, Ea = 290 ± 2 kJ/mol; ΔE = 155 ± 2 kJ/mol
* CNC(=O)C1C=C1.F, Ea = 335 ± 2 kJ/mol; ΔE = 155 ± 2 kJ/mol
* CNC(=O)C1=CC1.F, Ea = 338 ± 2 kJ/mol; ΔE = 160 ± 2 kJ/mol
* CN=C=O.FC1CC1, Ea = 382 ± 2 kJ/mol; ΔE = 91 ± 2 kJ/mol


Reactions of CP/C=C(\O)F
* C.O=C(F)C=P, Ea = 199 ± 2 kJ/mol; ΔE = 28 ± 2 kJ/mol
* CPC=C=O.F, Ea = 207 ± 2 kJ/mol; ΔE = 31 ± 2 kJ/mol
* CPCC(=O)F, Ea = 237 ± 2 kJ/mol; ΔE = -83 ± 2 kJ/mol
* CPC#CO.F, Ea = 329 ± 2 kJ/mol; ΔE = 161 ± 2 kJ/mol


Reactions of CSC1(F)CCNC1
* CSC1=CCNC1.F, Ea = 232 ± 2 kJ/mol; ΔE = 64 ± 2 kJ/mol
* C[S+](F)[C-]1CCNC1, Ea = 264 ± 2 kJ/mol; ΔE = 153 ± 2 kJ/mol
* CF.S=C1CCNC1, Ea = 360 ± 3 kJ/mol; ΔE = 100 ± 2 kJ/mol